Computed reactions, easiest found (electronic energies, gas phase; products apart; from a machine-learned potential)

reactant: C=C(NC)NC
product: C=C([N-]C)[NH2+]C
reaction energy: 161 ± 2 kJ/mol
barrier: 206 ± 2 kJ/mol

reactant: C=C(NC)NC
product: C/N=C(/C)NC
reaction energy: -30 ± 2 kJ/mol
barrier: 225 ± 2 kJ/mol

reactant: C=C(NC)NC
product: C=CNC.C=N
reaction energy: 102 ± 2 kJ/mol
barrier: 394 ± 9 kJ/mol